Easiest computed reactions found for C#CCC, by partner (electronic energies, gas phase; reactants and products apart; closed-shell steps only)

| partner | products | barrier (kJ/mol) | reaction energy (kJ/mol) |
|---|---|---|---|
| formic acid | C=C(CC)OC=O | 128 ± 1 | -113 ± 1 |
| 1-methoxybutadiene | CCC1=CC(OC)C=CC1 | 109 ± 2 | -222 ± 2 |
| methylenetrimethylphosphorane | CC=C=CP(C)(C)(C)C | 102 ± 3 | -4 ± 3 |
| hydrogen peroxide | C=C(CC)OO | 194 ± 1 | -142 ± 1 |
| cyclopentadiene | CCC1=C[C@@H]2C=C[C@H]1C2 | 94 ± 2 | -134 ± 2 |
| methyl azide | CCc1cn(C)nn1 | 82 ± 2 | -290 ± 2 |
| performic acid | CCC=C=O.O=CO | 89 ± 1 | -346 ± 1 |
| pyrrole | CC=C=CC1CC=CN1 | 178 ± 3 | -4 ± 3 |
| hydrogen fluoride | C=C(F)CC | 193 ± 2 | -116 ± 2 |
| hydroxyborane | CC/C=C/BO | 60 ± 2 | -206 ± 2 |